Computed activation energies (electronic energies, gas phase; relative to separate molecules; closed-shell steps only; from a machine-learned potential)

# N#C[SiH](O)F.NCOC=S

| product | barrier (kcal/mol) |
|---|---|
| N#C[Si@H](F)O[C@@H](S)OCN | 33.8 ± 0.7 |
| N=C(NCOC=S)[SiH](O)F | 61.0 ± 0.7 |

# OC1(Br)CNOC1

| product | barrier (kcal/mol) |
|---|---|
| Br.O=C1CNOC1 | 35.3 ± 0.5 |
| C=O.NCC(=O)Br | 50.5 ± 2.1 |
| CONCC(=O)Br | 86.3 ± 0.5 |

# CCNC(CS)(NO)OCC

| product | barrier (kcal/mol) |
|---|---|
| CCNC(CS)([NH2+][O-])OCC | 56.3 ± 0.8 |